Computed reactions, easiest found (gas phase, no zero-point energy; products apart; closed-shell steps only; ±0.7 kcal/mol)

Reactions of CCN(CC)C(C)(S)NN

| product | reaction energy (kcal/mol) | barrier (kcal/mol) | kind |
|---|---|---|---|
| C.C=[N+](CC)C(C)([S-])NN | +27.6 | 65.7 | loss of methane |